Lowest calculated barriers found (gas phase, no zero-point energy; reactants and products apart; closed-shell steps only; from a machine-learned potential)

**CC(=O)CC(=C=O)Cc1ccccc1**
→ CC1=CC(Cc2ccccc2)C(=O)O1: activation energy 38.3 ± 0.6 kcal/mol, ΔE = -21.3 ± 0.6 kcal/mol

* * *

**CC(=O)O.CC(S)=C=O**
→ CC(=O)O/C(O)=C(/C)S: activation energy 10.0 ± 0.6 kcal/mol, ΔE = -10.8 ± 0.6 kcal/mol  (addition)
→ CC(=O)OC(=O)C(C)S: activation energy 14.6 ± 0.6 kcal/mol, ΔE = -25.2 ± 0.6 kcal/mol  (addition)
→ CC(=S)C(=O)C(C)(O)O: activation energy 30.8 ± 0.6 kcal/mol, ΔE = -2.6 ± 0.6 kcal/mol  (addition)
→ CC(=S)C(=O)OC(C)O: activation energy 43.9 ± 0.6 kcal/mol, ΔE = -11.5 ± 0.6 kcal/mol  (addition)
→ C=C(O)OC(=O)C(C)S: activation energy 43.9 ± 0.6 kcal/mol, ΔE = -4.1 ± 0.6 kcal/mol  (addition)
→ CC(=O)SC(C)=C=O.O: activation energy 44.2 ± 0.6 kcal/mol, ΔE = 3.0 ± 0.6 kcal/mol
→ C=C(S)C(=O)OC(C)O: activation energy 50.7 ± 0.6 kcal/mol, ΔE = -10.1 ± 0.6 kcal/mol  (addition)

* * *

**CO.O=C=CCC1CC1**
→ CO/C(O)=C/CC1CC1: activation energy 30.2 ± 0.4 kcal/mol, ΔE = -16.4 ± 0.4 kcal/mol  (addition)
→ COC(=O)CCC1CC1: activation energy 34.9 ± 0.4 kcal/mol, ΔE = -42.5 ± 0.4 kcal/mol  (addition)

* * *

**NC1(N)CCO1**
→ N=C(N)CCO: activation energy 28.0 ± 0.4 kcal/mol, ΔE = -16.1 ± 0.4 kcal/mol
→ C=C.NC(N)=O: activation energy 51.2 ± 0.4 kcal/mol, ΔE = -14.4 ± 0.4 kcal/mol  (retro-[2+2] cycloaddition)

* * *

**O=C1ONC[C@@H](F)[C@H]1Cl**
→ N=C[C@@H](F)[C@@H](Cl)C(=O)O: activation energy 58.5 ± 0.7 kcal/mol, ΔE = -32.4 ± 0.6 kcal/mol
→ F.O=C1ONC=CC1Cl: activation energy 65.2 ± 0.6 kcal/mol, ΔE = 9.8 ± 0.6 kcal/mol  (loss of hydrogen fluoride)
→ O[C@]12ON1C[C@@H](F)[C@H]2Cl: activation energy 69.8 ± 0.6 kcal/mol, ΔE = 17.2 ± 0.6 kcal/mol
→ N[C@H]1OC(=O)[C@H](Cl)[C@@H]1F: activation energy 71.0 ± 0.7 kcal/mol, ΔE = -40.6 ± 0.6 kcal/mol
→ OC1=C(Cl)C(F)CNO1: activation energy 75.9 ± 0.7 kcal/mol, ΔE = 13.3 ± 0.6 kcal/mol  ([1,3] hydrogen shift)
→ C=NOC(=O)C(Cl)CF: activation energy 87.9 ± 2.1 kcal/mol, ΔE = 7.8 ± 0.6 kcal/mol

* * *

**CNC1(C=O)OCCCO1**
→ C/N=C(/C=O)OCCCO: activation energy 55.1 ± 0.7 kcal/mol, ΔE = 10.5 ± 0.7 kcal/mol
→ C/N=C(\C=O)OCCCO: activation energy 56.1 ± 0.7 kcal/mol, ΔE = 5.4 ± 0.7 kcal/mol
→ CN=C1OCCCO1.[C-]#[O+].[H][H]: activation energy 69.2 ± 0.7 kcal/mol, ΔE = 27.8 ± 0.7 kcal/mol
→ C=CCOC(O)(C=O)NC: activation energy 83.9 ± 0.7 kcal/mol, ΔE = 12.5 ± 0.7 kcal/mol